Easiest reactions found, calculated (electronic energies, gas phase; products apart; closed-shell steps only; machine-learned potential)

O=C1[SiH2]C1F

| product | barrier (kcal/mol) | reaction energy (kcal/mol) | kind |
|---|---|---|---|
| O=C(F)C=[SiH2] | 27.3 ± 0.3 | -36.9 ± 0.3 |  |
| O=C=C(F)[SiH3] | 42.0 ± 0.4 | -20.2 ± 0.3 |  |

CC(N)(CCN)C(N)=S

| product | barrier (kcal/mol) | reaction energy (kcal/mol) | kind |
|---|---|---|---|
| CC(N)(CCN)C(=N)S | 43.4 ± 0.6 | +17.0 ± 0.6 | [1,3] hydrogen shift |
| C=CC(C)(N)C(N)=S.N | 67.9 ± 0.6 | +17.5 ± 0.6 | loss of ammonia |
| CC(N)CCN.N=C=S | 96.6 ± 0.7 | +23.5 ± 0.6 |  |

OC1(S)C=CC1

| product | barrier (kcal/mol) | reaction energy (kcal/mol) | kind |
|---|---|---|---|
| C=C/C=C(/O)S | 29.8 ± 0.4 | -12.5 ± 0.4 | ring opening |
| C=C/C=C(\O)S | 37.9 ± 0.4 | -10.9 ± 0.4 | ring opening |
| O.S=C1C=CC1 | 41.1 ± 0.4 | +7.2 ± 0.4 | loss of water |
| O=C1C=CC1.S | 43.5 ± 0.4 | +5.1 ± 0.4 | loss of hydrogen sulfide |
| O[C@]12CC[C@H]1S2 | 58.8 ± 0.4 | -4.7 ± 0.4 |  |
| C=CCC(O)=S | 66.7 ± 0.4 | -23.1 ± 0.4 |  |
| C=CCC(=O)S | 68.2 ± 0.4 | -25.2 ± 0.4 |  |

CN(CN)[C@H](O)[C@H]1CCN1

| product | barrier (kcal/mol) | reaction energy (kcal/mol) | kind |
|---|---|---|---|
| CNCN.O=CC1CCN1 | 40.3 ± 0.7 | +15.0 ± 0.7 |  |
| CN(/C=C1/CCN1)CN.O | 54.6 ± 0.7 | +14.0 ± 0.7 | loss of water |
| C=C.CN(CN)C(O)C=N | 56.6 ± 2.1 | +14.9 ± 0.7 | retro-[2+2] cycloaddition |
| C=N.CN[C@H](O)[C@H]1CCN1 | 65.3 ± 0.7 | +19.1 ± 0.7 |  |
| CN(CN)/C(O)=C/CCN | 87.8 ± 0.7 | -13.8 ± 0.7 |  |

N#CC1(F)NO1

| product | barrier (kcal/mol) | reaction energy (kcal/mol) | kind |
|---|---|---|---|
| N#CNC(=O)F | 49.3 ± 2.1 | -68.4 ± 0.4 |  |
| N#CC(=O)NF | 56.6 ± 2.0 | -7.7 ± 0.4 |  |

CCCC(C#C[SiH2]C)CC

| product | barrier (kcal/mol) | reaction energy (kcal/mol) | kind |
|---|---|---|---|
| C=CC.CCC=C=C[SiH2]C | 61.7 ± 0.7 | +30.4 ± 0.7 | loss of propene |
| C=C.CCCC=C=C[SiH2]C | 65.2 ± 0.7 | +33.1 ± 0.7 | loss of ethylene |
| CCCC1(CC)C=C1[SiH2]C | 76.6 ± 2.1 | +23.5 ± 0.7 |  |
| CCC1CCCC=C1[SiH2]C | 89.1 ± 2.1 | -21.6 ± 0.7 |  |
| C.CCCC(=C=C=[SiH2])CC | 89.5 ± 0.7 | +53.1 ± 0.7 | loss of methane |
| CCCC1CC/C1=C/[SiH2]C | 102.1 ± 0.7 | +2.2 ± 0.7 |  |

C=CC(C)(C)C(=C)S

| product | barrier (kcal/mol) | reaction energy (kcal/mol) | kind |
|---|---|---|---|
| C=C1SC(C)C1(C)C | 48.5 ± 2.1 | -8.6 ± 0.6 |  |
| C=C1SCCC1(C)C | 53.9 ± 2.1 | -22.3 ± 0.6 |  |
| C=CC(C)(C)C(C)=S | 55.3 ± 0.6 | -3.6 ± 0.6 | [1,3] hydrogen shift |
| C#C.CC(C)=C(C)S | 68.3 ± 0.6 | +36.2 ± 0.6 | loss of acetylene |

C=C(Br)C(=C=N)C(C)=O

| product | barrier (kcal/mol) | reaction energy (kcal/mol) | kind |
|---|---|---|---|
| C=C(Br)/C(C#N)=C(\C)O | 28.0 ± 0.6 | -14.8 ± 0.6 | [1,5] hydrogen shift |
| CC(=O)C1=C(Br)CC1=N | 34.2 ± 0.6 | -0.9 ± 0.6 | ring closure (ring of 4) |
| CC(=O)/C(C#N)=C(/C)Br | 44.5 ± 0.6 | -20.3 ± 0.6 | [1,5] hydrogen shift |
| C=C(O)C(=C=N)C(=C)Br | 67.4 ± 0.6 | +15.4 ± 0.6 | [1,3] hydrogen shift |
| C=C(Br)C#CN.C=C=O | 74.8 ± 0.6 | +44.9 ± 0.6 | loss of ketene |